Computed reactions, easiest found (gas phase, no zero-point energy; products apart; closed-shell steps only)

From C=C(Br)C(C)/N=C\C=N

| product | reaction energy (kcal/mol) | barrier (kcal/mol) | kind |
|---|---|---|---|
| C=C(Br)/C(C)=N\C=C/N | -9 ± 1 | 34 ± 1 | [1,5] hydrogen shift |
| CC1=C(Br)CC(N)C=N1 | -23 ± 1 | 49 ± 1 |  |
| CC1=N[C@H](C=N)C[C@H]1Br | -29 ± 1 | 69 ± 1 |  |
| C[C@H]1N2[C@H](C=N)C[C@]12Br | +14 ± 1 | 71 ± 2 |  |
| C#CBr.C/C=N/CC=N | +44 ± 1 | 77 ± 1 |  |


From CC(=C=C(O)F)C(C)(F)CO

| product | reaction energy (kcal/mol) | barrier (kcal/mol) | kind |
|---|---|---|---|
| CC(=C=C=O)C(C)(F)CO.F | +7 ± 1 | 44 ± 1 | loss of hydrogen fluoride |
| C=C(CO)C(C)=C=C(O)F.F | +18 ± 1 | 59 ± 1 | loss of hydrogen fluoride |
| C[C@]1(F)CO[C@]1(C)/C=C(/O)F | -7 ± 1 | 59 ± 1 |  |
| CC(=C=C(O)F)/C(C)=C/O.F | +11 ± 1 | 63 ± 1 | loss of hydrogen fluoride |
| C.CC(F)(C#CC(=O)F)CO | +5 ± 1 | 75 ± 1 | loss of methane |
| CC#CC(=O)F.CC(F)CO | +3 ± 1 | 84 ± 1 |  |


From C/C=C/C(=C=S)/C(=C\C)CF

| product | reaction energy (kcal/mol) | barrier (kcal/mol) | kind |
|---|---|---|---|
| C/C=C(/CF)C1=CC(C)C1=S | 0 ± 1 | 27 ± 1 | ring closure (ring of 4) |


From CCC(O)ON(C)P

| product | reaction energy (kcal/mol) | barrier (kcal/mol) | kind |
|---|---|---|---|
| CCC=O.CN(O)P | +16 ± 1 | 49 ± 1 |  |
| CCC(=O)O.CNP | -44 ± 1 | 50 ± 2 |  |
| CCC(O)O.CN=P | -13 ± 1 | 51 ± 1 |  |
| CCC=O.C[N+]([O-])=P.[H][H] | +45 ± 1 | 63 ± 1 |  |


From O[C@]1(F)CCCC[C@@H]1Br

| product | reaction energy (kcal/mol) | barrier (kcal/mol) | kind |
|---|---|---|---|
| F.O=C1CCCCC1Br | +13 ± 1 | 53 ± 1 | loss of hydrogen fluoride |
| O=C(F)CCCCCBr | +7 ± 1 | 89 ± 1 |  |
| CCCCC(Br)C(=O)F | +10 ± 1 | 91 ± 1 |  |


From B/C(N)=C\C(N)C#CC

| product | reaction energy (kcal/mol) | barrier (kcal/mol) | kind |
|---|---|---|---|
| BC(=N)[C@H]1/C(=C/C)[C@@H]1N | +7 ± 1 | 51 ± 1 |  |
| BC(=N)CC(N)C#CC | -6 ± 1 | 65 ± 1 | [1,3] hydrogen shift |
| BC(=N)/C=C/N.C#CC | +20 ± 1 | 66 ± 1 |  |


From CCC(S)(C=C=O)B(C)S

| product | reaction energy (kcal/mol) | barrier (kcal/mol) | kind |
|---|---|---|---|
| CCC1(S)CC(=O)SB1C | -29 ± 1 | 30 ± 1 |  |
| CCC1(B(C)S)CC(=O)S1 | -20 ± 1 | 40 ± 1 |  |
| CBS.CCC(=S)C=C=O | +20 ± 1 | 46 ± 1 |  |
| C#CO.CCC(=S)B(C)S | +53 ± 1 | 57 ± 1 |  |
| CCC1(B(C)S)C=C(O)S1 | +4 ± 1 | 70 ± 1 |  |
| CB(S)C(=S)C=C=O.CC | +11 ± 1 | 73 ± 1 | loss of ethane |
| CCC(S)(C#CO)B(C)S | +30 ± 1 | 93 ± 1 |  |


From C=C(C)OCC(O)F

| product | reaction energy (kcal/mol) | barrier (kcal/mol) | kind |
|---|---|---|---|
| CC1(C)OCC(F)O1 | -14 ± 1 | 50 ± 1 |  |
| C=C(C)OCC=O.F | +13 ± 1 | 52 ± 1 | loss of hydrogen fluoride |
| C=C(O)F.CC(C)=O | +6 ± 1 | 60 ± 1 | loss of acetone |
| C=C(C)O/C=C/O.F | +24 ± 1 | 67 ± 1 | loss of hydrogen fluoride |
| C[C@H]1CO[C@H](F)CO1 | -3 ± 1 | 80 ± 1 |  |
| C=C=C.OCC(O)F | +33 ± 1 | 86 ± 1 |  |